Substitution at oxygen, calculated barrier and reaction energy (gas phase, no zero-point energy; relative to separate molecules; products apart, ions in contact; closed-shell steps only)

(barrier, reaction energy; kcal/mol)
C=[N+](C)[O-].CS(=O)CC(=O)F | C=NC.CS(=O)(=O)CC(=O)F | 37.5 ± 0.8 | -43.7 ± 0.8
CN(C)C.O=C(F)C[N+](=O)[O-] | C[N+](C)(C)[O-].O=NCC(=O)F | 54.0 ± 0.8 | 36.8 ± 0.8
CS.O=C(F)C[N+](=O)[O-] | C[SH]=O.O=NCC(=O)F | 46.0 ± 0.7 | 15.7 ± 0.6
C#[N+][O-].CC#CCC(=O)F | C#N.CC#CC/C(F)=[O+]\[O-] | 69.5 ± 0.7 | 56.1 ± 0.7
C=CN(C)C.COCC(=O)F | C=C([O-])F.COCC=[N+](C)C | 69.3 ± 2.2 | 54.9 ± 2.1
C=[N+](C)[O-].CSCC(=O)F | C=NC.CS(=O)CC(=O)F | 48.6 ± 0.7 | -14.9 ± 0.7